Loss of fluoromethane, calculated reaction energy (gas phase, no zero-point energy; products apart; closed-shell steps only; ±0.02 eV)

(reaction energy; eV)
NC1(CF)C=NCC1>>CF.NC1=CN=CC1  0.88
NC1(CF)C=NCC1>>CF.N=C1C=NCC1  0.79
C=C(Br)[C@@H](C=N)[C@](C)(F)OC>>C=C(Br)C(C=N)C(C)=O.CF  0.45
CCOC(O)(F)OC>>CCOC(=O)O.CF  -0.12
CCC(F)N(C)S>>CC/C=N\S.CF  0.92
C=C1CC[C@@H]1[C@H](O)CF>>C=C1CCC1C=O.CF  0.74